Isomers, calculated energies in kcal/mol (gas phase, no zero-point energy; best shapes found; machine-learned potential, ±0.6 kcal/mol)

isomer,energy
CCC(=O)C(=C=O)C(N)F,0
C[C@@H]1C(=O)[C@@H]([C@@H](N)F)C1=O,4
C[C@H]1C(=O)C([C@@H](N)F)=C1O,7
C[C@@H]1[C@@]2(O)/C(=C(\N)F)[C@@]12O,71

isomer,energy
F/C([SiH3])=C1\CC(S)=N1,0
C/C(S)=N/C1=C(F)[SiH2]1,5
C=C(S)N=C=C(F)[SiH3],11
C=C([S-])[N+]#CC(F)[SiH3],31